Easiest reactions found, calculated (electronic energies, gas phase; reactants and products apart)

Reactions of CCC1(O)CCC(=O)O1

| product | barrier (kcal/mol) | reaction energy (kcal/mol) | kind |
|---|---|---|---|
| CCC(=O)CCC(=O)O | 45 ± 1 | 1 ± 1 |  |
| C/C=C(\O)CCC(=O)O | 58 ± 1 | 11 ± 1 |  |
| CC/C(O)=C\CC(=O)O | 62 ± 1 | 15 ± 1 |  |
| CCC(O)(O)CC=C=O | 78 ± 1 | 31 ± 1 |  |
| CCC1(O)CC=C(O)O1 | 80 ± 1 | 25 ± 1 | [1,3] hydrogen shift |
| CC.O=C1CCC(=O)O1 | 92 ± 1 | 8 ± 1 | loss of ethane |

Reactions of CN1[C@@H](Cl)[C@]1(C)O

| product | barrier (kcal/mol) | reaction energy (kcal/mol) | kind |
|---|---|---|---|
| C/N=C/C(C)(O)Cl | 32 ± 1 | -21 ± 1 |  |
| C/C(O)=[N+](/C)[CH-]Cl | 36 ± 1 | 27 ± 1 | ring opening |
| CNC(Cl)C(C)=O | 39 ± 1 | -26 ± 1 |  |
| CC(=O)N(C)CCl | 46 ± 1 | -35 ± 1 |  |
| C=NC(C)(O)CCl | 58 ± 1 | -18 ± 1 |  |
| C=C1C(Cl)N1C.O | 78 ± 1 | 27 ± 1 | loss of water |

Reactions of C[C@@H]1CO[C@H]1P.SC1=NC1Br

| product | barrier (kcal/mol) | reaction energy (kcal/mol) | kind |
|---|---|---|---|
| C[C@@H]1CO[C@H]1P.S=C=NCBr | 23 ± 1 | -34 ± 1 |  |

Reactions of C#C/C(S)=C/O.NC(O)CCl

| product | barrier (kcal/mol) | reaction energy (kcal/mol) | kind |
|---|---|---|---|
| C#C[C@@H](S)[C@H](O)O[C@@H](N)CCl | 49 ± 1 | -10 ± 1 | addition |

Reactions of OC1=CON1

| product | barrier (kcal/mol) | reaction energy (kcal/mol) | kind |
|---|---|---|---|
| N=C(O)C=O | 18 ± 2 | -76 ± 1 | ring opening |
| OC1[C]ON1 | 57 ± 1 | 34 ± 1 | [1,2] hydrogen shift |

Reactions of CC[C@@]1(N)OC[C@H](P)[C@@H]1O

| product | barrier (kcal/mol) | reaction energy (kcal/mol) | kind |
|---|---|---|---|
| CCC(=N)[C@@H](O)[C@@H](P)CO | 55 ± 1 | 10 ± 1 |  |
| C=C(P)[C@H](O)[C@](N)(O)CC | 76 ± 1 | 10 ± 1 |  |
| CC[C@@H]1[C@@H](P)CO[C@@]1(N)O | 92 ± 1 | -5 ± 1 |  |
| CC[C@@H](N)OC[C@H](P)C=O | 95 ± 1 | 13 ± 1 |  |